Easiest reactions found, calculated (gas phase, no zero-point energy; reactants and products apart; closed-shell steps only; from a machine-learned potential, ±0.6 kcal/mol)

CC1=NC(CN)CN1C
→ C=N.CC1N=CCN1C: activation energy 68.8 kcal/mol; ΔE 36.5 kcal/mol
→ C=C1NC(CN)CN1C: activation energy 71.4 kcal/mol; ΔE 12.3 kcal/mol  ([1,3] hydrogen shift)
→ C.CC1=NCC(CN)=N1: activation energy 80.2 kcal/mol; ΔE 7.1 kcal/mol  (loss of methane)
→ C/N=C(C)/N=C(\C)CN: activation energy 84.9 kcal/mol; ΔE 13.9 kcal/mol

C/C=C\NN.C1=C[C@@H]2S[C@@H]2N1
→ C[C@H](/C=N/N)[C@@H]1C[C@@H]2S[C@@H]2N1: activation energy 31.9 kcal/mol; ΔE -28.5 kcal/mol  (addition)
→ C[C@@H](/C=N\N)[C@@H]1CN[C@H]2S[C@@H]12: activation energy 41.4 kcal/mol; ΔE -30.1 kcal/mol  (addition)